Easiest reactions found, calculated (gas phase, no zero-point energy; relative to separate molecules; from a machine-learned potential, ±0.7 kcal/mol)

**O=C[SiH3].c1ccncc1**
* [SiH3][C@@H]1O[C@@H]2C=C[C@H]1N=C2, ΔE = +11 kcal/mol; barrier 30 kcal/mol  ([4+2] cycloaddition)
* O=C[SiH2]C1C=CCC=N1, ΔE = +1 kcal/mol; barrier 42 kcal/mol  (addition)
* [SiH3]C1OC2C=CN1C=C2, ΔE = +28 kcal/mol; barrier 43 kcal/mol  ([4+2] cycloaddition)
* O=C[SiH2]N1C=CC=CC1, ΔE = -10 kcal/mol; barrier 44 kcal/mol  (addition)
* O=C[SiH2]N1C=CCC=C1, ΔE = -13 kcal/mol; barrier 49 kcal/mol  (addition)

* * *

**O=Cc1ccncc1.c1ccncc1**
* O=CC1=C[C@@H]2N=C[C@H]1[C@@H]1N=CC=C[C@@H]12, ΔE = +22 kcal/mol; barrier 43 kcal/mol  ([4+2] cycloaddition)
* O=C=C1C=CN=C[C@@H]1[C@@H]1C=CC=NC1, ΔE = +40 kcal/mol; barrier 73 kcal/mol  (addition)
* O=CC1(c2ccncc2)C=CNC=C1, ΔE = +7 kcal/mol; barrier 74 kcal/mol  (addition)

* * *

**N#CC=O.c1ccncc1**
* N#C[C@@H]1O[C@H]2C=C[C@@H]1N=C2, ΔE = +11 kcal/mol; barrier 32 kcal/mol  ([4+2] cycloaddition)
* O=CC1=N[C@@H]2C=C[C@H]1C=N2, ΔE = +6 kcal/mol; barrier 33 kcal/mol  ([4+2] cycloaddition)
* O=CC1=N[C@@H]2C=C[C@H]1N=C2, ΔE = +7 kcal/mol; barrier 37 kcal/mol  ([4+2] cycloaddition)
* N#CC(=O)C1C=CCC=N1, ΔE = +3 kcal/mol; barrier 50 kcal/mol  (addition)
* O=CC1=NC2C=CN1C=C2, ΔE = +33 kcal/mol; barrier 51 kcal/mol  ([4+2] cycloaddition)
* O=C=C=NC1C=CN=CC1, ΔE = +48 kcal/mol; barrier 61 kcal/mol  (addition)
* N#CC(=O)N1C=CCC=C1, ΔE = -12 kcal/mol; barrier 61 kcal/mol  (addition)
* O=C=C=NC1C=CC=NC1, ΔE = +48 kcal/mol; barrier 63 kcal/mol  (addition)
* C1=CO[C@@H]2C=CC=N[C@@H]2N=1, ΔE = +61 kcal/mol; barrier 71 kcal/mol  ([4+2] cycloaddition)
* C1=CO[C@@H]2C=NC=C[C@@H]2N=1, ΔE = +63 kcal/mol; barrier 72 kcal/mol  ([4+2] cycloaddition)